Easiest reactions found, calculated (gas phase, no zero-point energy; reactants and products apart; closed-shell steps only)

Reactions of CC1OCCCO1
→ C=COCCCO: activation energy 69.9 ± 0.3 kcal/mol, energy change 20.1 ± 0.3 kcal/mol
→ C=C.C=O.CC=O: activation energy 77.0 ± 0.3 kcal/mol, energy change 46.7 ± 0.3 kcal/mol
→ C=CCOC(C)O: activation energy 83.5 ± 0.3 kcal/mol, energy change 13.1 ± 0.3 kcal/mol
→ CCCOC(C)=O: activation energy 90.3 ± 2.1 kcal/mol, energy change -17.3 ± 0.3 kcal/mol

---

Reactions of C[C@]1(CN)CC[C@@H]1CF
→ C=C1CCC1(C)CN.F: activation energy 64.9 ± 0.7 kcal/mol, energy change 13.6 ± 0.6 kcal/mol
→ C/C(=C\CF)CN.C=C: activation energy 71.8 ± 2.1 kcal/mol, energy change 25.1 ± 0.6 kcal/mol

---

Reactions of CPOC(O)F.NSC(O)=C=O
→ CP(O[C@H](O)F)[C@@](O)(C=O)SN: activation energy 30.2 ± 0.9 kcal/mol, energy change -36.9 ± 0.8 kcal/mol
→ CPO[C@H](F)OC(=O)[C@H](O)SN: activation energy 35.8 ± 0.9 kcal/mol, energy change -36.0 ± 0.8 kcal/mol

---

Reactions of C=C(C)C1(N)CCC1
→ C=C(C)C1=CCC1.N: activation energy 74.2 ± 0.6 kcal/mol, energy change 14.4 ± 0.6 kcal/mol
→ CC1(C)NC12CCC2: activation energy 74.2 ± 0.6 kcal/mol, energy change 8.2 ± 0.6 kcal/mol
→ C=C(C)C(=N)CCC: activation energy 84.7 ± 0.6 kcal/mol, energy change -13.0 ± 0.6 kcal/mol
→ C=CC.N=C1CCC1: activation energy 102.7 ± 0.6 kcal/mol, energy change 19.9 ± 0.6 kcal/mol

---

Reactions of N/C(=N\CCF)[C@]12NN1[C@@H]2Cl
→ N=C(/N=C\Cl)/C(N)=N/CCF: activation energy 28.1 ± 0.8 kcal/mol, energy change -58.4 ± 0.8 kcal/mol
→ N=NC(=C/Cl)/C(N)=N/CCF: activation energy 30.7 ± 0.8 kcal/mol, energy change -24.1 ± 0.8 kcal/mol
→ N/C(=N\CCF)C1(CCl)N=N1: activation energy 39.6 ± 0.8 kcal/mol, energy change -28.2 ± 0.8 kcal/mol
→ N/C(=N\CCF)C12[NH2+]N1[C-]2Cl: activation energy 71.2 ± 0.8 kcal/mol, energy change 48.1 ± 0.8 kcal/mol
→ C=NC(=N)[C@]12NN1[C@@H]2Cl.CF: activation energy 76.2 ± 0.8 kcal/mol, energy change 34.1 ± 0.8 kcal/mol

---

Reactions of C=C=C(OC)[C@]1(N)CC[C@H]1C
→ C=O.CC#C[C@]1(N)CC[C@H]1C: activation energy 51.9 ± 0.8 kcal/mol, energy change 10.6 ± 0.8 kcal/mol
→ C=C=COC.CC1CCC1=N: activation energy 84.3 ± 0.8 kcal/mol, energy change 22.8 ± 0.8 kcal/mol
→ C=C=C(OC)C(=N)CCCC: activation energy 89.3 ± 0.8 kcal/mol, energy change -9.1 ± 0.8 kcal/mol

---

Reactions of CCC1=NC=CC1
→ CCC1C=CC=N1: activation energy 27.9 ± 0.5 kcal/mol, energy change 1.5 ± 0.5 kcal/mol
→ CCC1=CCC=N1: activation energy 30.9 ± 0.5 kcal/mol, energy change 0.6 ± 0.5 kcal/mol
→ C1=NC2(CC1)CC2: activation energy 71.1 ± 0.5 kcal/mol, energy change 12.2 ± 0.5 kcal/mol
→ C/C=C1\CC=CN1: activation energy 74.3 ± 0.5 kcal/mol, energy change 7.5 ± 0.5 kcal/mol
→ C/C=C1/CCC=N1: activation energy 75.0 ± 0.5 kcal/mol, energy change 1.5 ± 0.5 kcal/mol

---

Reactions of CON(Cl)C(C)(C)ON
→ CON=C(C)C.Cl.N=O: activation energy 34.7 ± 0.6 kcal/mol, energy change 10.6 ± 0.7 kcal/mol

---

Reactions of O=CC(F)CO
→ C=O.O/C=C/F: activation energy 42.8 ± 0.4 kcal/mol, energy change 32.5 ± 0.4 kcal/mol
→ O[C@H]1OC[C@@H]1F: activation energy 52.3 ± 0.4 kcal/mol, energy change 11.1 ± 0.4 kcal/mol
→ O/C=C(/F)CO: activation energy 60.6 ± 0.4 kcal/mol, energy change 8.7 ± 0.4 kcal/mol
→ C=CF.O=CO: activation energy 70.1 ± 0.5 kcal/mol, energy change 2.3 ± 0.4 kcal/mol
→ F.O=CC1CO1: activation energy 70.7 ± 0.4 kcal/mol, energy change 23.3 ± 0.4 kcal/mol
→ C=O.O=CCF: activation energy 99.0 ± 0.5 kcal/mol, energy change 22.2 ± 0.4 kcal/mol

---

Reactions of C#CN(C#C)CF
→ FC[N+]1=C=CC=[C-]1: activation energy 63.9 ± 2.1 kcal/mol, energy change 20.6 ± 2.1 kcal/mol

---

Reactions of CC[C@H]1N[C@@H](N)[C@]1(O)N(C)S
→ CCCNC(N)C(=O)N(C)S: activation energy 78.4 ± 0.8 kcal/mol, energy change -15.7 ± 0.8 kcal/mol

---

Reactions of C[C@H]1ON(C=N)[C@@H]1C
→ C/C=N\C=N.CC=O: activation energy 39.7 ± 2.1 kcal/mol, energy change -23.8 ± 0.6 kcal/mol
→ C=CC(C)O/N=C\N: activation energy 46.7 ± 0.6 kcal/mol, energy change -10.3 ± 0.6 kcal/mol
→ C[C@H]1NC(=N)O[C@@H]1C: activation energy 74.4 ± 0.6 kcal/mol, energy change -65.2 ± 0.6 kcal/mol